Loss of methane, calculated (gas phase, electronic energies; products apart; closed-shell steps only)

(barrier, reaction energy; kcal/mol)
CC/C=C/C(C)(O)OO → C.CC/C=C/C(=O)OO: 82.4 ± 0.4, -5.3 ± 0.4
CC(=N)CC1CC1 → C.N#CCC1CC1: 100.0 ± 0.5, +4.0 ± 0.5
CC(=O)NCC(=O)SCCN → C.NCCSC(=O)CN=C=O: 89.2 ± 0.8, +17.5 ± 0.8
CC[C@@H]([SiH3])[C@@H](C)N → C.CC/C([SiH3])=C/N: 102.5 ± 0.5, +13.0 ± 0.5
C=C[C@@H](CO)[C@H](C)N → C.C=CC(C=N)CO: 87.1 ± 2.1, +16.6 ± 0.6
COP(=O)(OC)OCCN → C.COP(=O)(O)OCC=N: 83.8 ± 0.7, +4.5 ± 0.7
CC/C=C(\O)C(C)=O → C.C=CC(=O)C(C)=O: 75.8 ± 0.3, +20.0 ± 0.3
CC(=O)CC(=O)SCNC(C)=O → C.CC(=O)CC(=O)SCN=C=O: 89.2 ± 0.8, +19.6 ± 0.8
C=NCC(C)(C)C(C)=N → C.C=NCC(C)(C)C#N: 99.3 ± 0.6, +2.9 ± 0.6
CSNC(C)O → C.CS/N=C\O: 101.1 ± 0.5, +8.2 ± 0.4
CCNCOCSCC → C.C=NCOCSCC: 91.7 ± 2.1, +18.4 ± 0.6
CCCN(CO)C(C)POC → C.CCCN(/C=P/OC)CO: 84.0 ± 2.1, +9.9 ± 0.8
CO[C@@H](F)[C@H](C)PC → C.COC(F)/C=P\C: 92.6 ± 2.1, +23.9 ± 0.6
CC(=N)CSP(C)C → C.CP(C)SCC#N: 102.4 ± 0.6, +7.3 ± 0.6
CC(C)CC(=O)SC[Si](C)(C)C → C.C/C=C/C(=O)SC[Si](C)(C)C: 102.0 ± 0.8, +19.2 ± 0.8